Lowest calculated barriers found (gas phase, no zero-point energy; products apart; closed-shell steps only)

NO[C@H]1CC[C@H](F)C1

| product | reaction energy (kJ/mol) | barrier (kJ/mol) | kind |
|---|---|---|---|
| F.NOC1C=CCC1 | 63 ± 2 | 240 ± 2 | loss of hydrogen fluoride |
| F.NOC1CC=CC1 | 62 ± 2 | 258 ± 2 | loss of hydrogen fluoride |
| FC1CC=CC1.NO | 74 ± 2 | 305 ± 2 |  |

* * *

C=C(C(C)S)C(C)(C)CO

| product | reaction energy (kJ/mol) | barrier (kJ/mol) | kind |
|---|---|---|---|
| C[C@H]1S[C@]1(C)C(C)(C)CO | -25 ± 3 | 217 ± 3 |  |
| C/C=C(\CS)C(C)(C)CO | 11 ± 3 | 262 ± 9 | [1,3] shift of a group |
| C[C@H](S)[C@]1(C)OCC1(C)C | 14 ± 3 | 268 ± 3 |  |
| C=C(C(C)C)C(C)S.C=O | 85 ± 3 | 388 ± 3 | loss of formaldehyde |
| C=C1C(S)CCC1(C)C.O | -23 ± 3 | 419 ± 3 | loss of water |

* * *

CO[C@](O)(N=C=O)[C@@H](Cl)CO

| product | reaction energy (kJ/mol) | barrier (kJ/mol) | kind |
|---|---|---|---|
| COC(=O)C(Cl)CO.N=C=O | -18 ± 3 | 133 ± 3 | loss of isocyanic acid |
| COC(=O)C(Cl)CO.N#CO | 85 ± 3 | 155 ± 3 |  |
| CO/C(=N\C(=O)O)C(Cl)CO | -11 ± 3 | 162 ± 3 | [1,3] shift of a group |
| CO.O=C=NC(=O)C(Cl)CO | 35 ± 3 | 177 ± 3 | loss of methanol |
| CO/C(O)=C(/Cl)CO.N=C=O | 92 ± 3 | 182 ± 3 | loss of isocyanic acid |
| CO/C(O)=C(/Cl)CO.N#CO | 195 ± 3 | 193 ± 3 |  |
| CO[C@]1(O)NC(=O)OC[C@@H]1Cl | -60 ± 3 | 253 ± 3 |  |